Computed reactions and their energies (electronic energies, gas phase; products apart; closed-shell steps only)

reaction, reaction energy (kcal/mol)
CN(C)C(F)Cl >> C/N=C/F.CCl  +14.9 ± 0.4
CN(C)C(F)Cl >> C/N=C\F.CCl  +14.1 ± 0.4
CN(C)C(F)Cl >> CC(F)N(C)Cl  +18.1 ± 0.4
CN(C)C(F)Cl >> C.C/N=C(/F)Cl  +10.6 ± 0.4
FC(Cl)C1CC1 >> F[C@@H]1CC[C@H]1Cl  -4.5 ± 0.4
FC(Cl)C1CC1 >> Cl.FC=C1CC1  +31.4 ± 0.4
FC(Cl)C1CC1 >> F/C=C\CCCl  -4.6 ± 0.4
FC(Cl)C1CC1 >> F/C=C/CCCl  -3.8 ± 0.4
FC(Cl)C1CC1 >> C/C=C/C(F)Cl  -6.6 ± 0.4
FC(Cl)C1CC1 >> C=C(C)C(F)Cl  -7.3 ± 0.4
FC(Cl)C1CC1 >> ClC=C1CC1.F  +25.2 ± 0.4
FC(Cl)C1CC1 >> Cl[C@@H]1[C@H]2C[C@@H]12.F  +30.6 ± 0.4
FC(Cl)C1CC1 >> FCC/C=C\Cl  -3.7 ± 0.4
FC(Cl)C1CC1 >> FCC/C=C/Cl  -3.2 ± 0.4
FC(Cl)C1CC1 >> CC/C=C(\F)Cl  -3.7 ± 0.4
FC(Cl)C1CC1 >> CC/C=C(/F)Cl  -3.7 ± 0.4
FC(Cl)C1CC1 >> F[C@@H]1C[C@H]1CCl  +4.3 ± 0.4
FC(Cl)c1cccs1 >> F/C=C1/SC=CC1Cl  +20.4 ± 0.6
FC(Cl)c1cccs1 >> F/C(Cl)=C1\C=CCS1  +17.0 ± 0.6
FCC(F)Cl >> FC(F)CCl  -7.2 ± 0.3
FCC(F)Cl >> Cl.F/C=C\F  +22.9 ± 0.3
FCC(F)Cl >> Cl.F/C=C/F  +23.9 ± 0.3
FCC(F)Cl >> F.F/C=C\Cl  +15.3 ± 0.3
FCC(F)Cl >> F.F/C=C/Cl  +16.2 ± 0.3
FCC(F)Cl >> C=C(F)Cl.F  +13.2 ± 0.3
FCC(F)Cl >> F/C=C(\F)Cl.[H][H]  +44.2 ± 0.3
F[C@@H](Cl)[C@@H]1CO1 >> O=CCC(F)Cl  -22.6 ± 0.4
F[C@@H](Cl)[C@@H]1CO1 >> CC(=O)C(F)Cl  -25.9 ± 0.4
F[C@@H](Cl)[C@@H]1CO1 >> FC(Cl)[C-]1C[OH+]1  +65.5 ± 0.4
COC(F)Cl >> Cl.[CH2-]/[O+]=C\F  +72.6 ± 0.4
COC(F)Cl >> CCl.O=CF  -2.2 ± 0.4
COC(F)Cl >> F.[CH2-]/[O+]=C/Cl  +73.1 ± 0.4
COC(F)Cl >> CF.O=CCl  +8.6 ± 0.3
COC(F)Cl >> C.O=C(F)Cl  -6.3 ± 0.4
FC(Cl)c1ccc(C(F)(F)F)cc1 >> FC(Cl)=C1C=CC(C(F)(F)F)C=C1  +26.1 ± 0.9
FC(Cl)c1ccc(C(F)(F)F)cc1 >> FC(F)=C1C=CC(F)(C(F)Cl)C=C1  +41.7 ± 0.9
CC(=O)C(F)Cl >> C[C@@]1(Cl)O[C@H]1F  +16.8 ± 0.4
CC(=O)C(F)Cl >> C[C@@]1(F)O[C@H]1Cl  +15.7 ± 0.4
CC(=O)C(F)Cl >> C/C(O)=C(\F)Cl  +11.1 ± 0.4
CC(=O)C(F)Cl >> C=C(O)C(F)Cl  +10.3 ± 0.4
CC(=O)C(F)Cl >> C/C(=C\F)OCl  +55.5 ± 0.4
CC(=O)C(F)Cl >> C=C1OC1Cl.F  +45.6 ± 0.4
CC(=O)C(F)Cl >> C[C@@H]1O[C@@]1(F)Cl  +18.8 ± 0.4
CC(=O)C(F)Cl >> Cl.O=C1CC1F  +47.8 ± 0.4
CC(=O)C(F)Cl >> C.O=C=C(F)Cl  +46.3 ± 0.4
CC(=O)C(F)Cl >> C=C=O.FCCl  +26.9 ± 0.4
C[Si](C)(C)C(F)Cl >> CC(Cl)[Si](C)(C)F  -49.1 ± 0.5
C[Si](C)(C)C(F)Cl >> CC(F)[Si](C)(C)Cl  -31.4 ± 0.5
C[Si](C)(C)C(F)Cl >> C[Si]1(C)CC1Cl.F  +29.8 ± 0.5
C[Si](C)(C)C(F)Cl >> C=[Si](C)C.FCCl  +51.7 ± 0.5
C[Si](C)(C)C(F)Cl >> C.C=[Si](C)C(F)Cl  +55.3 ± 0.5
FC(Cl)c1ccncc1 >> F[C@@H](Cl)[C@]12[C@@H]3[C@H]1N=C[C@@H]32  +62.8 ± 0.7
FC(Cl)c1ccncc1 >> FC(Cl)C1=C=CN=CC1  +73.8 ± 0.7
CC(C)C(F)Cl >> CC(C)=CF.Cl  +18.4 ± 0.4
CC(C)C(F)Cl >> CC(C)=CCl.F  +12.6 ± 0.4
CC(C)C(F)Cl >> CC(C)(Cl)CF  -1.2 ± 0.4
CC(C)C(F)Cl >> C[C@@H](F)[C@@H](C)Cl  -1.6 ± 0.4
COC(=O)C(F)Cl >> CO/C(O)=C(\F)Cl  +29.6 ± 0.5
COC(=O)C(F)Cl >> CO[C@@]1(Cl)O[C@@H]1F  +32.4 ± 0.5
COC(=O)C(F)Cl >> C=O.O=CC(F)Cl  +33.4 ± 0.5
COC(=O)C(F)Cl >> CO[C@@]1(F)O[C@@H]1Cl  +29.9 ± 0.5
COC(=O)C(F)Cl >> COC(F)C(=O)Cl  +7.5 ± 0.5
COC(=O)C(F)Cl >> CO.O=C=C(F)Cl  +58.1 ± 0.5
COC(=O)C(F)Cl >> Cl.O=C1OCC1F  +15.5 ± 0.5
COC(=O)C(F)Cl >> F.O=C1OCC1Cl  +8.8 ± 0.5
COC(=O)C(F)Cl >> COC(Cl)C(=O)F  +3.8 ± 0.5
COC(=O)C(F)Cl >> C=O.O[C]C(F)Cl  +83.1 ± 0.5